Easiest computed reactions found for N#CC=O, by partner (gas phase, electronic energies; relative to separate molecules; machine-learned potential, ±0.5 kcal/mol)

barrier and reaction energy in kcal/mol
acetic acid → CC(=O)OC(O)C#N   8.2   -13.4
formic acid → N#CC(O)OC=O   10.2   -12.4
nitric acid → N#CC(O)O[N+](=O)[O-]   13.4   -11.4
N,N-dimethylvinylamine → CN(C)C(C#N)CC=O   17.2   -29.8
hydrazine → N#CC(O)NN   19.5   -21.8
1,3-butadiene → N#CC1CC=CCO1   19.9   -31.7
imidazole → O=CC1=N[C@H]2C=N[C@@H]1N2   29.8   15.2
ethanol → CCOC(O)C#N   31.4   -17.7
hydroxylamine → N#CC(O)ON   33.1   -19.2
hydrogen fluoride → N#CC(O)F   39.2   -11.5
hydrogen cyanide → N=CN=C=C=O   42.3   27.3